Calculated reactions (gas phase, no zero-point energy; relative to separate molecules; machine-learned potential)

From CS.Cc1ccc(C2=CC2)cc1

| product | barrier (kJ/mol) |
|---|---|
| CS[C@@H]1C[C@H]1c1ccc(C)cc1 | 177 ± 4 |
| CSC1CC(C)=CC=C1C1=CC1 | 235 ± 9 |
| CC1=CC/C(=C2/CC2CS)C=C1 | 305 ± 4 |

From C#C/C(C)=C/N.C=C1[C@@H](Cl)[C@H]1Cl

| product | barrier (kJ/mol) |
|---|---|
| CC1=C=CC[C@@]2([C@H](Cl)[C@@H]2Cl)[C@H]1N | 83 ± 4 |
| C#C[C@@](C)(C=N)[C@@]1(C)[C@H](Cl)[C@@H]1Cl | 129 ± 4 |
| C#C[C@@](C)(C=N)C[C@@H]1[C@H](Cl)[C@@H]1Cl | 135 ± 4 |
| C=C=C(C)[C@@H](N)/C=C1\[C@@H](Cl)[C@H]1Cl | 210 ± 4 |
| C=C=C(C)[C@@H](N)/C=C1/[C@@H](Cl)[C@H]1Cl | 225 ± 4 |

From C#CCC1=CC1.C=P

| product | barrier (kJ/mol) |
|---|---|
| C#C/C=C1/CC1PC | 56 ± 2 |
| CPC=C=CC1=CC1 | 57 ± 2 |
| C#CC[C@@H]1C[C@H]1P=C | 59 ± 2 |
| C#CCC1(P=C)CC1 | 62 ± 2 |
| C#C/C=C1\CC1CP | 70 ± 2 |
| C1=C2C[C@@]23C[C@H]3PC1 | 73 ± 9 |
| PCC=C=CC1=CC1 | 81 ± 2 |

From C[Si](C)(C)C1=CC1.Cl

| product | barrier (kJ/mol) |
|---|---|
| C=C(CCl)[Si](C)(C)C | 113 ± 3 |
| C/C=C(\Cl)[Si](C)(C)C | 119 ± 2 |
| CC#C[Si](C)(C)C.Cl | 120 ± 2 |
| C[Si](C)(C)C1(Cl)CC1 | 122 ± 2 |
| C[Si](C)(C)[C@@H]1C[C@H]1Cl | 134 ± 2 |

From B.SC1=CC1

| product | barrier (kJ/mol) |
|---|---|
| [BH2-]=CC(C)=[SH+] | 34 ± 2 |

From NP1CCC(=C=S)C(Cl)C1

| product | barrier (kJ/mol) |
|---|---|
| Cl.NP1C=CC(=C=S)CC1 | 146 ± 3 |
| NP1CC=C(C(=S)Cl)CC1 | 157 ± 3 |
| C=C(Cl)C(=C=S)CCPN | 274 ± 3 |
| NP1C[C@@H](Cl)[C@@]2(C=S)C[C@@H]12 | 304 ± 3 |
| NP(/C=C/Cl)CCC#CS | 319 ± 3 |

From Br.OCCC1=CC1

| product | barrier (kJ/mol) |
|---|---|
| OCCC1(Br)CC1 | 77 ± 2 |

From CC1(CF)SC1=O

| product | barrier (kJ/mol) |
|---|---|
| CC(=S)CF.[C-]#[O+] | 115 ± 2 |
| CC1(CF)OC1=S | 138 ± 2 |
| C=C(CF)C(=O)S | 225 ± 9 |
| CC(=O)C(=S)CF | 226 ± 2 |
| CC(=S)C(=O)CF | 228 ± 2 |
| C=C(CF)C(O)=S | 239 ± 2 |
| C=C(C)SC(=O)F | 256 ± 2 |